Easiest reactions found, calculated (gas phase, no zero-point energy; relative to separate molecules; products apart, ions in contact; closed-shell steps only)

C#CCOC#CC(F)(Cl)OCl
  C=C=CC(=C=O)C(F)(Cl)OCl   barrier 18.4 ± 0.8 kcal/mol   ΔE -48.3 ± 0.8 kcal/mol  ([3,3] sigmatropic shift)

* * *

C=Cn1oo[nH]c(=O)o1.OCCC(O)F
  O=c1[nH]oon(CCOCCC(O)F)o1   barrier 53.3 ± 1.1 kcal/mol   ΔE -17.1 ± 1.1 kcal/mol  (addition)
  C[C@@H](O[C@@H](F)CCO)n1oo[nH]c(=O)o1   barrier 56.9 ± 1.1 kcal/mol   ΔE -21.5 ± 1.1 kcal/mol  (addition)

* * *

CC(C)(Cl)C1=CCO1
  C=CC(=O)C(C)(C)Cl   barrier 27.5 ± 0.6 kcal/mol   ΔE -26.0 ± 0.6 kcal/mol  (ring opening)
  C=C(C)C1=CCO1.Cl   barrier 49.6 ± 0.6 kcal/mol   ΔE 16.3 ± 0.6 kcal/mol  (loss of hydrogen chloride)
  CC(C)=C1C=CO1.Cl   barrier 52.8 ± 0.6 kcal/mol   ΔE 18.6 ± 0.6 kcal/mol  (loss of hydrogen chloride)
  CC1(C)OCC=C1Cl   barrier 69.2 ± 0.6 kcal/mol   ΔE -22.1 ± 0.6 kcal/mol
  CC(CCl)C1=CCO1   barrier 69.7 ± 0.7 kcal/mol   ΔE 1.8 ± 0.6 kcal/mol
  C#CC(C)(C)Cl.C=O   barrier 76.4 ± 0.6 kcal/mol   ΔE 23.8 ± 0.6 kcal/mol  (retro-[2+2] cycloaddition)

* * *

C=C(C)C1=NCCO1
  CC1=C2OCCN2C1   barrier 60.0 ± 0.6 kcal/mol   ΔE 39.7 ± 0.6 kcal/mol  (ring closure (ring of 4))
  C=C(C)C(=O)/N=C\C   barrier 69.9 ± 0.6 kcal/mol   ΔE 1.8 ± 0.6 kcal/mol
  CC(C)=C1N=CCO1   barrier 95.0 ± 0.6 kcal/mol   ΔE 4.6 ± 0.6 kcal/mol  ([1,5] hydrogen shift)

* * *

C/N=C1/[C@@H](C)CN[C@@H]1F
  C/N=C1\C=NCC1C.F   barrier 39.6 ± 0.6 kcal/mol   ΔE 9.5 ± 0.6 kcal/mol  (loss of hydrogen fluoride)
  C=NC1=CNCC1C.F   barrier 49.2 ± 0.7 kcal/mol   ΔE 18.9 ± 0.6 kcal/mol  (loss of hydrogen fluoride)
  C[N-]C1=C(C)C[NH2+]C1F   barrier 72.5 ± 0.6 kcal/mol   ΔE 56.1 ± 0.6 kcal/mol  (hydrogen shift)

* * *

C=N[C@@]1(O)COC[C@@H](C)N1
  C=N.CC1COCC(=O)N1   barrier 46.2 ± 0.7 kcal/mol   ΔE 1.3 ± 0.7 kcal/mol
  C=NC1=NC(C)COC1.O   barrier 49.5 ± 0.7 kcal/mol   ΔE 11.1 ± 0.7 kcal/mol  (loss of water)
  C=N.CC1COCC(O)=N1   barrier 58.0 ± 0.7 kcal/mol   ΔE 11.4 ± 0.7 kcal/mol
  C[C@@H]1COC[C@]2(O)N(C)N12   barrier 85.8 ± 2.1 kcal/mol   ΔE 30.2 ± 0.7 kcal/mol

* * *

[SiH3]C1=NCCO1
  [C-]#[N+]CCO[SiH3]   barrier 37.8 ± 0.4 kcal/mol   ΔE -2.8 ± 0.4 kcal/mol
  [SiH2]=C1NCCO1   barrier 56.6 ± 0.5 kcal/mol   ΔE 27.5 ± 0.5 kcal/mol  ([1,3] hydrogen shift)
  C/C=N\C(=O)[SiH3]   barrier 68.8 ± 0.4 kcal/mol   ΔE 4.7 ± 0.4 kcal/mol

* * *

CCCC1(O)NO1
  CCC/C(O)=[NH+]/[O-]   barrier 37.8 ± 0.5 kcal/mol   ΔE -8.7 ± 0.5 kcal/mol  (ring opening)
  CCCC(=O)NO   barrier 42.6 ± 0.5 kcal/mol   ΔE -20.6 ± 0.5 kcal/mol
  CCCC(=O)ON   barrier 47.7 ± 0.5 kcal/mol   ΔE -21.1 ± 0.5 kcal/mol
  NCCCC(=O)O   barrier 49.5 ± 0.6 kcal/mol   ΔE -58.9 ± 0.5 kcal/mol
  CC/C=C(/O)NO   barrier 60.1 ± 0.5 kcal/mol   ΔE 4.6 ± 0.5 kcal/mol

* * *

CCC/C(S)=C/N
  CCCC(S)C=N   barrier 37.7 ± 0.5 kcal/mol   ΔE 2.2 ± 0.5 kcal/mol
  CCCC(S)[C]N   barrier 63.5 ± 0.5 kcal/mol   ΔE 33.3 ± 0.5 kcal/mol  ([1,2] hydrogen shift)
  CCCC(=S)C=N.[H][H]   barrier 64.1 ± 0.5 kcal/mol   ΔE 32.0 ± 0.5 kcal/mol  (loss of hydrogen)
  CCC=C=CN.S   barrier 82.4 ± 0.5 kcal/mol   ΔE 37.7 ± 0.5 kcal/mol  (loss of hydrogen sulfide)

* * *

C=N/C(=C\C)CSC
  C=C/C(CSC)=N\C   barrier 38.0 ± 0.6 kcal/mol   ΔE 0.4 ± 0.6 kcal/mol  ([1,5] hydrogen shift)
  CSCC1=NCC1C   barrier 42.2 ± 0.6 kcal/mol   ΔE 1.0 ± 0.6 kcal/mol  (ring closure (ring of 4))
  C/N=C1/[C@@H](C)[C@@H]1SC   barrier 60.1 ± 0.7 kcal/mol   ΔE 18.3 ± 0.6 kcal/mol
  C=CC(=C)N=C.CS   barrier 71.7 ± 2.1 kcal/mol   ΔE 22.7 ± 0.6 kcal/mol  (loss of methanethiol)
  CSCC1=NCCC1   barrier 73.4 ± 0.6 kcal/mol   ΔE -22.2 ± 0.6 kcal/mol

* * *

C=CN1OC1O.S=C1[C@@H]2C[C@]12Cl
  C[C@@H](SC1=C2C[C@@]21Cl)N1O[C@@H]1O   barrier 49.2 ± 0.8 kcal/mol   ΔE 6.9 ± 0.9 kcal/mol  (addition)

* * *

Cc1c[nH]c(=O)nn1.SC1(S)CNC1
  Cc1c[nH]c(=O)[nH+]n1.[S-]C1(S)CNC1   barrier 19.4 ± 2.2 kcal/mol   ΔE 13.4 ± 2.2 kcal/mol  (hydrogen transfer between molecules)
  C[C@@H]1N=NC(=O)N[C@H]1N1CC(S)(S)C1   barrier 42.4 ± 1.0 kcal/mol   ΔE -10.4 ± 1.0 kcal/mol  (addition)